Isomers by computed energy, kJ/mol (gas phase, no zero-point energy; best shapes found; machine-learned potential)

C[C@H]1C[C@](C)(F)[C@H]2C[C@@H]12  0
C/C=C/C(C)(F)/C=C/C  57 ± 3
C=CCC(C)(F)/C=C/C  60 ± 3
C/C=C/C(C)(F)C1CC1  84 ± 3

N=C1C[C@H]2OC[C@H]2[C@H]1O  0
NC(=C=O)C1CCCO1  15 ± 3
NC(=C=O)/C=C\CCO  55 ± 3
NC(=C=O)C/C=C/CO  65 ± 3
NC(=C=O)CC1CCO1  91 ± 3
NC(=C=O)CC1[CH-]C[OH+]1  424 ± 3

CC[C@H]1CCS[C@@]1(S)CN  0
CCC(CCS)C(=S)CN  58 ± 3
CC/C=C(/CN)SCCS  76 ± 3
CCC[C-](CN)[S+]1CCS1  188 ± 3

CC1(CO)C=C(CN)CO1  0
C=C(/C=C(/CN)CO)CO  47 ± 3
CC(/C=C(/CN)CO)=C\O  48 ± 3

C1N=NCS1  0
C1=[NH+][N-]CS1  87 ± 2
C=[N+]=NC[S-]  250 ± 9

Clc1ccc(C2C=CNC=C2)cc1  0
Clc1ccc([C@H]2[C@H]3C=NC[C@H]32)cc1  49 ± 4
Clc1ccc([C-]2C=C[NH2+]C=C2)cc1  178 ± 4